Calculated reactions, lowest barriers found (gas phase, no zero-point energy; products apart)

Start: CC1S[SiH2]C1(F)F

| product | reaction energy (kcal/mol) | barrier (kcal/mol) |
|---|---|---|
| C[C@H]1S[C@@]1(F)[SiH2]F | -23.7 ± 0.5 | 35.4 ± 0.5 |
| CC=C(F)F.[SiH2]=S | 28.2 ± 0.5 | 47.0 ± 0.5 |
| C[C@H](F)[C@@]1(F)[SiH2]S1 | 11.2 ± 0.5 | 63.6 ± 0.5 |
| CC1=C(F)[SiH2]S1.F | 14.5 ± 0.5 | 67.0 ± 0.5 |
| CC1S[SiH]=C1F.F | 42.1 ± 0.5 | 76.5 ± 0.5 |

Start: C[C@]1(S)CC[C@]1(C)C=O

| product | reaction energy (kcal/mol) | barrier (kcal/mol) |
|---|---|---|
| CC(=S)CC/C(C)=C/O | 0.7 ± 0.6 | 34.7 ± 0.6 |
| CC(=S)CCC(C)C=O | -5.9 ± 0.6 | 59.6 ± 0.6 |
| C=CC(C)(S)/C(C)=C\O | 7.6 ± 0.6 | 61.9 ± 2.1 |
| CCC(C)(C=O)C(C)=S | -5.5 ± 0.6 | 65.2 ± 0.6 |
| C=C1CCC1(C)C=O.S | 22.4 ± 0.6 | 67.9 ± 0.7 |
| C.CC1(C=O)CCC1=S | 15.4 ± 0.7 | 88.4 ± 2.1 |